Partners for O=C(O)CC(=O)OO: lowest computed barriers found (electronic energies, gas phase; reactants and products apart; ±0.8 kcal/mol)

| partner | products | barrier (kcal/mol) | reaction energy (kcal/mol) |
|---|---|---|---|
| N,N-dimethylvinylamine | CN(C)C(CO)OC(=O)CC(=O)O | 10 | -72 |
| nitrone | CN1COC(CC(=O)O)(OO)O1 | 14 | -9 |
| hydroxyborane | O=C(O)CC(OO)OBO | 16 | -42 |
| hydrazoic acid | O=C(O)CC1(OO)NN=NO1 | 31 | 13 |
| methanol | COC(=O)CC(=O)O.OO | 38 | -2 |